Lowest calculated barriers found (electronic energies, gas phase; reactants and products apart; from a machine-learned potential, ±0.6 kcal/mol)

Reactant: C=C(SCNC)C(N)S
Product: C=C(SCNC)C([NH3+])[S-]
Reaction energy: +10 kcal/mol
Barrier: 27 kcal/mol

Reactant: C=C(SCNC)C(N)S
Product: C=NC.CC(=S)C(N)S
Reaction energy: +11 kcal/mol
Barrier: 33 kcal/mol

Reactant: C=C(SCNC)C(N)S
Product: CNCS/C(C)=C(\N)S
Reaction energy: -9 kcal/mol
Barrier: 45 kcal/mol

Reactant: CO[C@H](C)[C@@](C)(N)F
Product: COC(C)C(C)=N.F
Reaction energy: +15 kcal/mol
Barrier: 41 kcal/mol

Reactant: CO[C@H](C)[C@@](C)(N)F
Product: CO/C(C)=C(\C)N.F
Reaction energy: +20 kcal/mol
Barrier: 45 kcal/mol

Reactant: CO[C@H](C)[C@@](C)(N)F
Product: C=CC(C)(N)F.CO
Reaction energy: +19 kcal/mol
Barrier: 72 kcal/mol

Reactant: CO[C@H](C)[C@@](C)(N)F
Product: C=C(F)C(C)OC.N
Reaction energy: +26 kcal/mol
Barrier: 81 kcal/mol

Reactant: CO[C@H](C)[C@@](C)(N)F
Product: C.COC(C)C(=N)F
Reaction energy: +18 kcal/mol
Barrier: 106 kcal/mol

Reactant: CO[C@H](C)[C@@](C)(N)F
Product: CO[C@H](C)[C@H](F)CN
Reaction energy: +12 kcal/mol
Barrier: 131 kcal/mol

Reactant: N=CC(O)S.NCN(O)SS
Product: NCN(O[C@H](N)[C@@H](O)S)SS
Reaction energy: -21 kcal/mol
Barrier: 42 kcal/mol

Reactant: C=C(CO)C(CC=O)OC
Product: C/C(=C\CC=O)CO.C=O
Reaction energy: +9 kcal/mol
Barrier: 52 kcal/mol

Reactant: C=C(CO)C(CC=O)OC
Product: CO[C@H](CC=O)[C@]1(C)CO1
Reaction energy: +6 kcal/mol
Barrier: 67 kcal/mol

Reactant: C=C(CO)C(CC=O)OC
Product: CO[C@H](CC=O)[C@@]1(C)CO1
Reaction energy: +6 kcal/mol
Barrier: 72 kcal/mol

Reactant: C=C(CO)C(CC=O)OC
Product: CCC(CO)C(=O)CC=O
Reaction energy: -26 kcal/mol
Barrier: 87 kcal/mol